Shift of a group, calculated barrier and reaction energy (gas phase, no zero-point energy; closed-shell steps only; ±0.9 kcal/mol)

barrier, reaction energy in kcal/mol
CC(=O)Nc1cccnc1N[N+](=O)[O-]>>CC(=O)Nc1cccn([N+](=O)[O-])c1=N  54  28
N#Cc1cccnc1ON=O>>N#Cc1cccn(N=O)c1=O  11  -1
FCc1cccnc1OC(F)(F)F>>C=C1C(OC(F)(F)F)=NC=CC1F  70  28
O=[N+]([O-])Oc1ccccn1>>O=c1ccccn1[N+](=O)[O-]  21  -4
O=Cc1cccnc1N[N+](=O)[O-]>>N=c1c(C=O)cccn1[N+](=O)[O-]  45  21
O=[N+]([O-])Oc1ncccc1C(F)(F)F>>O=c1c(C(F)(F)F)cccn1[N+](=O)[O-]  19  -4
O=NOc1ncccc1C(=O)O>>O=Nn1cccc(C(=O)O)c1=O  12  -2
O=[N+]([O-])Nc1ncccc1Cl>>N=c1c(Cl)cccn1[N+](=O)[O-]  49  22
CC(=O)Nc1cccnc1O[N+](=O)[O-]>>CC(=O)Nc1cccn([N+](=O)[O-])c1=O  19  -8
CC(=O)Nc1cccnc1C=[N+]=[N-]>>CC(=O)/N=N\C=C1\N=CC=CC1=N  49  46